Calculated reaction path (gas phase, electronic energies; from a machine-learned potential, ±2 kJ/mol)

CNCC(F)CS → CN/C=C\CS.F (loss of hydrogen fluoride)

17
reactant, positions in Å
C 0.9 -1.0 -1.7
N 1.2 -1.1 -0.3
C 1.2 0.1 0.4
C -0.0 1.0 0.6
F -0.3 1.5 -0.7
C -1.2 0.2 1.0
S -2.7 1.2 1.3
H -0.1 -0.6 -1.9
H 1.6 -0.4 -2.2
H 0.9 -2.0 -2.1
H 0.6 -1.8 0.2
H 1.6 -0.1 1.5
H 2.0 0.7 -0.0
H 0.2 1.8 1.3
H -1.5 -0.6 0.3
H -1.0 -0.3 2.0
H -2.7 1.7 0.1

17
transition state, 255 kJ/mol above the reactant
C 1.1 -1.3 -1.5
N 1.2 -1.2 -0.1
C 1.1 0.2 0.4
C -0.0 0.7 1.0
F -0.3 1.9 -0.6
C -1.3 0.1 1.0
S -2.7 1.2 1.1
H 0.2 -0.8 -2.0
H 2.0 -0.8 -2.0
H 1.1 -2.3 -1.8
H 0.4 -1.7 0.3
H 2.1 0.5 0.8
H 0.7 1.0 -0.4
H 0.1 1.6 1.6
H -1.5 -0.5 0.1
H -1.4 -0.6 1.8
H -2.3 2.0 0.1

17
product, 7 kJ/mol relative to the reactant
C 1.6 -1.0 -1.6
N 0.9 -1.1 -0.4
C 1.0 0.1 0.4
C 0.0 0.6 1.2
F -0.8 1.6 -1.5
C -1.3 -0.1 1.5
S -2.7 1.1 1.5
H 1.2 -0.4 -2.4
H 2.7 -0.7 -1.4
H 1.7 -2.1 -2.0
H 0.0 -1.5 -0.4
H 1.9 0.6 0.3
H -0.4 1.4 -0.7
H 0.2 1.4 1.8
H -1.6 -0.8 0.7
H -1.4 -0.6 2.4
H -2.6 1.6 0.3

Bond lengths, start to saddle to product (Å; atoms in order): C3–H13 1.09, 1.25, 2.16; C4–F5 1.40, 2.01, 3.00; F5–H13 2.53, 1.41, 0.93


NC(Cl)CCCS → Cl.N=CCCCS (loss of hydrogen chloride)

17
reactant, positions in Å
N -1.3 0.3 -1.5
C -0.1 -0.3 -1.6
Cl 1.3 0.8 -2.0
C 0.2 -1.1 -0.3
C 0.9 -0.3 0.8
C 0.4 1.0 1.3
S -1.4 0.9 1.9
H -1.5 0.8 -0.7
H -1.5 0.9 -2.3
H -0.1 -1.0 -2.4
H -0.7 -1.5 0.1
H 0.8 -1.9 -0.6
H 1.0 -1.0 1.7
H 2.0 -0.1 0.5
H 0.3 1.7 0.5
H 1.0 1.4 2.1
H -1.2 -0.2 2.7

17
transition state, 71 kJ/mol above the reactant
N -1.4 0.2 -1.5
C -0.3 -0.5 -1.4
Cl 1.1 1.8 -2.2
C 0.0 -1.3 -0.1
C 1.0 -0.5 0.7
C 0.5 0.9 1.1
S -1.2 1.0 1.8
H -1.9 0.4 -0.6
H -1.4 0.9 -2.2
H 0.4 -0.5 -2.2
H -0.9 -1.5 0.4
H 0.5 -2.2 -0.4
H 1.2 -1.1 1.6
H 1.9 -0.4 0.2
H 0.5 1.6 0.3
H 1.2 1.3 1.9
H -1.1 0.1 2.7

17
product, 30 kJ/mol relative to the reactant
N -1.2 0.4 -1.6
C -0.2 -0.3 -1.3
Cl -0.4 2.2 -3.9
C -0.0 -1.2 -0.1
C 1.0 -0.7 0.9
C 0.6 0.7 1.4
S -1.0 0.8 2.2
H -2.0 0.2 -0.9
H -0.9 1.5 -2.9
H 0.7 -0.1 -1.9
H -1.0 -1.4 0.4
H 0.3 -2.2 -0.5
H 1.0 -1.4 1.7
H 2.0 -0.6 0.4
H 0.6 1.4 0.6
H 1.4 1.0 2.1
H -0.7 0.0 3.2

Bond lengths, start to saddle to product (Å; atoms in order): N1–H9 1.01, 1.02, 1.74; C2–Cl3 1.87, 2.81, 3.64; Cl3–H9 2.87, 2.57, 1.32


CC[C@]1(C)[C@@H]2O[C@@]21N → CC/C(C)=C(\N)C=O

19
reactant, positions in Å
C -0.1 -1.8 1.3
C -0.6 -1.4 -0.1
C -0.4 0.1 -0.4
C -1.3 1.1 0.4
C 0.0 0.6 -1.7
O 1.3 -0.2 -1.8
C 1.0 0.7 -0.7
N 1.8 1.6 -0.2
H -0.7 -1.2 2.1
H 1.0 -1.5 1.5
H -0.2 -2.8 1.5
H -1.6 -1.6 -0.2
H 0.0 -1.9 -0.8
H -1.1 1.0 1.5
H -1.1 2.1 0.1
H -2.3 0.8 0.2
H -0.3 1.2 -2.5
H 2.5 1.3 0.4
H 2.3 2.2 -0.9

19
transition state, 44 kJ/mol above the reactant
C 0.1 -1.6 1.4
C -0.5 -1.3 -0.0
C -0.4 0.2 -0.4
C -1.4 1.1 0.3
C 0.1 0.6 -1.8
O 1.0 -0.2 -2.3
C 0.9 0.9 -0.6
N 2.0 1.3 -0.1
H -0.5 -1.1 2.1
H 1.1 -1.3 1.5
H -0.0 -2.7 1.6
H -1.5 -1.6 -0.1
H 0.1 -1.8 -0.8
H -1.3 1.1 1.3
H -1.3 2.1 -0.1
H -2.4 0.7 0.0
H -0.5 1.3 -2.4
H 2.4 0.8 0.6
H 2.6 1.9 -0.7

19
product, -240 kJ/mol relative to the reactant
C 0.5 -0.5 2.1
C -0.2 -1.1 0.9
C -0.5 -0.0 -0.2
C -1.8 0.6 -0.2
C 0.4 1.3 -2.1
O 1.3 1.5 -2.9
C 0.6 0.3 -1.0
N 1.8 -0.3 -1.0
H -0.1 0.4 2.5
H 1.5 -0.1 1.8
H 0.6 -1.2 2.9
H -1.2 -1.5 1.2
H 0.3 -1.9 0.5
H -2.0 1.0 0.8
H -1.9 1.4 -0.9
H -2.6 -0.1 -0.4
H -0.5 1.8 -2.1
H 1.9 -1.3 -0.6
H 2.3 -0.2 -1.8

Changing bonds at start, saddle and product (Å; atoms numbered as listed): C3–C5 1.51, 1.58, 2.48; O6–C7 1.46, 2.00, 2.35